Computed activation energies (electronic energies, gas phase; ±0.6 kcal/mol)

C[C@@H]1NC(=S)[C@@H]1N
* C/C=[NH+]\C([S-])=C\N, barrier 33.5 kcal/mol  (ring opening)
* CC(C=N)N[C]S, barrier 68.5 kcal/mol

* * *

C=NC(C#CC)/C=N/C(=O)O
* C#N.CC#C/C=C\NC(=O)O, barrier 41.0 kcal/mol  (loss of hydrogen cyanide)
* O=C(O)/N=C/C1C#CCCN1, barrier 66.0 kcal/mol
* C=N/C(C#CC)=C\NC(=O)O, barrier 67.9 kcal/mol  ([1,3] hydrogen shift)

* * *

O=C=C=N[C@@H]1N[C@@H]1S
* O=C=C/N=C\NC=S, barrier 8.7 kcal/mol
* O=C1C=N[C@@H]2N[C@@H]2S1, barrier 20.9 kcal/mol
* N=C/C=N\C(S)=C=O, barrier 29.3 kcal/mol
* NC(C=S)N=C=C=O, barrier 35.1 kcal/mol